Loss of formaldehyde: 6 computed examples (electronic energies, gas phase; products apart, ions in contact; closed-shell steps only)

(barrier, reaction energy; kcal/mol)
COP(=O)([O-])OCC1CO1 → C=COP(=O)([O-])OC.C=O: 79.2 ± 0.7, -1.0 ± 0.7
CCOP(=O)([O-])OC → C=O.CCO[PH](=O)[O-]: 77.7 ± 0.6, 31.4 ± 0.6
NC1CC=C(OCO)S1 → C=O.NC1CC=C(O)S1: 50.8 ± 0.6, 18.4 ± 0.6
COC(C#CCBr)CBr → BrCC1=CC1CBr.C=O: 74.2 ± 2.1, 25.9 ± 0.6
CC1(CO)CCS1 → C=O.CC1CCS1: 93.7 ± 0.5, 23.6 ± 0.5
OCCC(CS)=C1CC1 → C=C(CS)C1CC1.C=O: 41.6 ± 0.6, 10.3 ± 0.6